Easiest reactions found, calculated (gas phase, electronic energies; products apart; ±3 kJ/mol)

Reactions of COC(O)(CC(=O)O)SC
- C=C(O)O.COC(=O)SC: Ea = 173 kJ/mol, reaction energy 90 kJ/mol
- CO.CSC(=O)CC(=O)O: Ea = 201 kJ/mol, reaction energy 24 kJ/mol  (loss of methanol)
- CO.CS/C(O)=C/C(=O)O: Ea = 228 kJ/mol, reaction energy 44 kJ/mol  (loss of methanol)
- COC1(SC)CC(O)(O)O1: Ea = 232 kJ/mol, reaction energy 98 kJ/mol
- COC1(SC)CC(=O)O1.O: Ea = 257 kJ/mol, reaction energy 99 kJ/mol  (loss of water)
- COC(C)(O)SC.O=C=O: Ea = 324 kJ/mol, reaction energy -13 kJ/mol  (loss of carbon dioxide)
- COC(O)(C=C(O)O)SC: Ea = 335 kJ/mol, reaction energy 101 kJ/mol  ([1,3] hydrogen shift)